BrC1C=CCC1 with 9 partners: lowest computed barriers found (gas phase, electronic energies; relative to the pair in contact; products in contact; ±3 kJ/mol)

| partner | products | barrier (kJ/mol) | reaction energy (kJ/mol) |
|---|---|---|---|
| acetate | CC(=O)OC1C=CCC1.[Br-] | 44 | -70 |
| hydronium | [OH2+][C@H]1CCC[C@H]1Br | 55 | -27 |
| tert-butyl cation | C.C[C+](C)[C@H]1CC=C[C@@H]1Br | 110 | -33 |
| cyanomethanide | N#CCC1C=CCC1.[Br-] | 17 | -243 |
| methaniminium | NC[C@H]1CC[C@@H]2[Br+][C@H]12 | 35 | -7 |
| borohydride | B.C1=CCCC1.[Br-] | 57 | -64 |
| hydroperoxide ion | OOC1C=CCC1.[Br-] | 6 | -190 |
| hydroxide | Br[C-]1C=CCC1.O | 13 | -10 |
| azide ion | [Br-].[N-]=[N+]=NC1C=CCC1 | 31 | -66 |